Calculated relative energies of isomers, kJ/mol (gas phase, electronic energies; best shapes found; machine-learned potential)

| isomer | energy |
|---|---|
| C=C=C([SiH3])/C=C(/C)N=O | 0 |
| C#C/C([SiH3])=C/O/N=C/C | 3 ± 9 |
| C=C=C([SiH3])C1ON=C1C | 7 ± 9 |
| C=C=C([SiH3])/C=C(\C)N=O | 13 ± 9 |

| isomer | energy |
|---|---|
| CO[C@]1(C)NSC(=O)[C@H]1Br | 0 |
| C[C@]12NS[C@](O)(CO1)[C@H]2Br | 12 ± 3 |
| COC1(C)NSC(O)=C1Br | 61 ± 3 |
| COC(C)(NS)C(Br)=C=O | 138 ± 3 |
| CO[C@@]1(C)[C@H](Br)[C@@]2(O)SN21 | 156 ± 3 |

| isomer | energy |
|---|---|
| CC1=CCC(C)=C1Cl | 0 |
| C=C1CCC(C)=C1Cl | 7 ± 2 |
| C=C1C(C)=C(Cl)C1C | 108 ± 2 |
| CC1=C(Cl)[C@]2(C)C[C@H]12 | 186 ± 2 |

| isomer | energy |
|---|---|
| C=C=C/C(SC)=C(/N)C#N | 0 |
| CSC1=C(N)C(=N)CC#C1 | 138 ± 3 |
| C=C=C=C(SC)C(N)=C=N | 162 ± 3 |

| isomer | energy |
|---|---|
| CSC/C=C/CC(=O)N=[N+]=[N-] | 0 |
| CSC/C=C/C1NN=NC1=O | 19 ± 3 |
| CSC[C@H]1N=NN2C(=O)C[C@H]12 | 33 ± 3 |
| CSC/C=C/Cc1nnno1 | 59 ± 3 |

| isomer | energy |
|---|---|
| O=S(=O)(Cl)CCCO | 0 |
| O=S(=O)(CCl)CCO | 27 ± 2 |
| O=S1(O)(Cl)CCCO1 | 143 ± 2 |
| O=S(O)(Cl)=CCCO | 186 ± 2 |

| isomer | energy |
|---|---|
| C=C1CC/C(=C/S)C1 | 0 |
| C#CC/C(=C\S)CC | 124 ± 2 |
| C#CCC(C=S)CC | 125 ± 2 |

| isomer | energy |
|---|---|
| C=C1C=NC(F)(CF)C1 | 0 |
| C=C1CC(CF)=NC1F | 21 ± 3 |
| C=C(F)/C=N/C(=C)CF | 99 ± 3 |
| C=C(F)/C=N\C(=C)CF | 115 ± 3 |
| C#CCC/C(CF)=N\F | 296 ± 3 |
| C#CCC/C(CF)=N/F | 298 ± 3 |
| C=C=CN(F)C(=C)CF | 379 ± 3 |
| C#C[C@H]1N(F)[C@]1(C)CF | 383 ± 3 |

| isomer | energy |
|---|---|
| N#CCC(O)CN | 0 |
| N=C1CC(CN)O1 | 63 ± 2 |
| CC(CN)OC#N | 72 ± 2 |

| isomer | energy |
|---|---|
| COP(=O)(CC1CCCC1)OC | 0 |
| CCC/C=C/CP(=O)(OC)OC | 61 ± 4 |
| CCC/C=C/C=P(O)(OC)OC | 221 ± 4 |